Loss of ethane, calculated barrier and reaction energy (gas phase, electronic energies; products apart; closed-shell steps only)

(barrier, reaction energy; kcal/mol)
CCC(C)(O)/C(C)=N/O>>CC.CC(=O)/C(C)=N/O  90.4 ± 0.6  10.1 ± 0.6
CCC(C)(C(=O)Br)/C(N)=C\N>>C/C(C(=O)Br)=C(\N)C=N.CC  68.2 ± 2.2  6.3 ± 0.8
CCC(C)(N)C(=N)C(=N)CF>>CC.CC(=N)C(=N)C(=N)CF  99.1 ± 0.8  21.4 ± 0.8
CCC/C(CC)=C(/C)NOC>>C=C(CC)/C(C)=N/OC.CC  65.5 ± 0.8  4.8 ± 0.8
CCC(O)(Cl)C(C)(C)C(N)=S>>CC.CC(C)(C(=O)Cl)C(N)=S  88.8 ± 0.8  11.6 ± 0.8
CC[Si](S)(CO)N=O>>CC.O=N[Si](=S)CO  56.6 ± 2.1  29.4 ± 2.1